Easiest reactions found, calculated (gas phase, no zero-point energy; reactants and products apart; from a machine-learned potential, ±2 kJ/mol)

Start: C#N.O=C(O)CCF

| product | barrier (kJ/mol) | reaction energy (kJ/mol) |
|---|---|---|
| N=COC(=O)CCF | 96 | -13 |
| N#CC(O)(O)CCF | 227 | +15 |
| O=C(O)CC/N=C\F | 315 | -48 |

Start: C#N.O=C(O)CC1CC1

| product | barrier (kJ/mol) | reaction energy (kJ/mol) |
|---|---|---|
| N=COC(=O)CC1CC1 | 96 | -14 |
| N=CO/C(O)=C/C1CC1 | 191 | +64 |
| N#CC(O)(O)CC1CC1 | 212 | +12 |
| N=C[C@H]1C[C@H]1CC(=O)O | 374 | -46 |

Start: C#N.CSCC(=O)O

| product | barrier (kJ/mol) | reaction energy (kJ/mol) |
|---|---|---|
| CSCC(=O)OC=N | 97 | -14 |
| CS/C=C(\O)OC=N | 193 | +66 |
| CSCC(=O)C#N.O | 238 | +46 |
| CSCC(=O)/N=C\O | 244 | -39 |

Start: C#N.C=CCC(=O)O

| product | barrier (kJ/mol) | reaction energy (kJ/mol) |
|---|---|---|
| C=CCC(=O)OC=N | 97 | -15 |
| N=CC/C=C\C(=O)O | 137 | -45 |
| C=NC/C=C\C(=O)O | 182 | -10 |
| CC(C#N)CC(=O)O | 286 | -134 |